[1,3] shift of a group, calculated barrier and reaction energy (gas phase, no zero-point energy; closed-shell steps only)

barrier, reaction energy in kcal/mol
C=C=C(CC)CBr → C=C(Br)C(=C)CC: 46 ± 2, -11 ± 1
C/C=C1\C=C(NC)N(N)SC1 → C/C=C1/CSN(N)C(=N)C1C: 69 ± 2, -9 ± 1
CCC#CN(C)CN → CCC(=C=NC)CN: 57 ± 1, -14 ± 1
C=C(C)N(C)C(=C)NC → C=C(C/C(C)=N/C)NC: 70 ± 1, -8 ± 1
CN1C=CSC1 → CN1CC1C=S: 54 ± 1, 22 ± 1
CC(Cl)C1=CCCN1O → C[C@H](Cl)C1=NCC[C@H]1O: 44 ± 1, -37 ± 1
C=COC(=O)C#CSCF → C=COC(=O)C(=C=S)CF: 56 ± 1, -21 ± 1
O=NC1NCB1N=S → S=NB1CNC=NO1: 19 ± 2, -63 ± 2
C1=CONC1 → O=CC1CN1: 35 ± 2, -24 ± 1
NC1(N=O)CO1 → NC1=NOOC1: 32 ± 2, 12 ± 1
C/N=C(\CF)N(S)CN → CN(CN)/C(CF)=N/S: 55 ± 1, -1 ± 1
C[C@H]1C[C@]1(F)C(=O)Br → CC1CC(F)=C(Br)O1: 53 ± 2, 7 ± 1
C/N=C/OCCCl → CN(C=O)CCCl: 57 ± 1, -18 ± 1
O=C=C(O)C1CS1 → O=C1SCC=C1O: 20 ± 1, -46 ± 1
S=C(Cl)C1(Br)CCC1 → ClC1=C(Br)CCCS1: 49 ± 2, -18 ± 1
BC#CC(C)S → BC(S)=C=CC: 55 ± 1, 1 ± 1
CCSC(=O)CBr → CCOC(=S)CBr: 61 ± 1, 11 ± 1